Computed reactions, easiest found (gas phase, no zero-point energy; products apart)

Reactions of C#COP(C)C(C)C
→ C=C=O.C=PC(C)C: barrier 36.1 ± 0.6 kcal/mol, energy change 6.8 ± 0.6 kcal/mol  (loss of ketene)
→ C=C=O.CP=C(C)C: barrier 37.1 ± 0.6 kcal/mol, energy change 1.9 ± 0.6 kcal/mol  (loss of ketene)
→ CC(C)P(C)C=C=O: barrier 47.2 ± 0.6 kcal/mol, energy change -28.0 ± 0.6 kcal/mol  ([1,3] shift of a group)

* * *

Reactions of CSSN1[C@H](O)[C@@H]1OCSN
→ CSSNC(C=O)OCSN: barrier 36.5 ± 0.8 kcal/mol, energy change -21.7 ± 0.8 kcal/mol
→ CS[C@@H](OCSN)[C@@H](O)N=S: barrier 38.9 ± 0.8 kcal/mol, energy change 9.9 ± 2.1 kcal/mol
→ CSS/N=C(\CO)OCSN: barrier 44.0 ± 0.8 kcal/mol, energy change -22.3 ± 0.8 kcal/mol
→ C=S=N.CSSN1[C@H](O)[C@@H]1O: barrier 47.9 ± 0.8 kcal/mol, energy change 34.5 ± 0.8 kcal/mol